Computed reactions and their energies (gas phase, electronic energies; products apart, ions in contact; closed-shell steps only; machine-learned potential)

Reactant: C[C@@H](OCO)O[C@H]1O[SiH2]1
Product: CC(OCO)OC[SiH]=O
Reaction energy: -29 ± 3 kJ/mol

Reactant: C[C@@H](OCO)O[C@H]1O[SiH2]1
Product: C=O.C[C@@H](O)O[C@H]1O[SiH2]1
Reaction energy: +70 ± 3 kJ/mol

Reactant: C[C@@H](OCO)O[C@H]1O[SiH2]1
Product: C[C@@H](OCO)O[C@H]1[OH+][SiH-]1
Reaction energy: +117 ± 3 kJ/mol

Reactant: C[C@@H](OCO)O[C@H]1O[SiH2]1
Product: OCOC1C[SiH2]OCO1
Reaction energy: -157 ± 3 kJ/mol

* * *

Reactant: CSN(C)CCN
Product: C=CN(C)SC.N
Reaction energy: +46 ± 2 kJ/mol

Reactant: CSN(C)CCN
Product: C=CN.CNSC
Reaction energy: +68 ± 2 kJ/mol

Reactant: CSN(C)CCN
Product: C=NC.C=[NH2+].C[S-]
Reaction energy: +330 ± 9 kJ/mol

* * *

Reactant: C#CC(C)(O)/C(CN)=C(\N)S
Product: C#CC(C)(O)/C(CN)=C(\[NH3+])[S-]
Reaction energy: +68 ± 3 kJ/mol

Reactant: C#CC(C)(O)/C(CN)=C(\N)S
Product: C#C.C/C(O)=C(\CN)C(=N)S
Reaction energy: +23 ± 3 kJ/mol

Reactant: C#CC(C)(O)/C(CN)=C(\N)S
Product: C#C/C(C)=C(/CN)C(N)=S.O
Reaction energy: -25 ± 3 kJ/mol

Reactant: C#CC(C)(O)/C(CN)=C(\N)S
Product: C=C1[C@@](CN)(C(=N)S)[C@@]1(C)O
Reaction energy: -3 ± 3 kJ/mol

Reactant: C#CC(C)(O)/C(CN)=C(\N)S
Product: C#CC(C)(O)C(=C=N)CN.S
Reaction energy: +123 ± 3 kJ/mol

* * *

Reactant: C[C@@]1(C=S)CC[C@@H]1Cl
Product: CC1(C=S)C=CC1.Cl
Reaction energy: +109 ± 2 kJ/mol

* * *

Reactant: C=C(NO)SN
Product: C/C(=[NH+]\[O-])SN
Reaction energy: -20 ± 2 kJ/mol

Reactant: C=C(NO)SN
Product: CC(NO)=S=N
Reaction energy: +88 ± 2 kJ/mol

Reactant: C=C(NO)SN
Product: C/C(=N/O)SN
Reaction energy: -59 ± 2 kJ/mol

Reactant: C=C(NO)SN
Product: C=C([NH-])[S+]=N.O
Reaction energy: +90 ± 9 kJ/mol

Reactant: C=C(NO)SN
Product: NSC1(O)CN1
Reaction energy: -92 ± 2 kJ/mol

* * *

Reactant: CCCC(CN)(CN)OC
Product: CCCC(=O)CN.CCN
Reaction energy: -11 ± 3 kJ/mol